Loss of ketene, calculated (gas phase, no zero-point energy; closed-shell steps only; machine-learned potential, ±0.7 kcal/mol)

barrier in kcal/mol
CC(=O)NC(C#N)COC(C)=O>>C=C=O.CC(=O)NC(C#N)CO  77.7
CC(=O)O/C(O)=C/CBr>>C=C=O.O=C(O)CCBr  51.1
CC(=O)C1(C(=N)F)CC1>>C=C=O.NC(F)=C1CC1  62.3
O=CCO[N+](=O)[O-]>>C=C=O.O=[N+]([O-])O  70.8
COC(=O)CC(C#N)NC(C)=O>>C=C=O.COC(=O)CC(N)C#N  79.0
C#COCN(O)C(=O)O>>C=C=O.C=[N+]([O-])C(=O)O  25.5
C=C(O)C(CC)C(O)=S>>C=C=O.CC/C=C(/O)S  43.6
CC(=O)NC(C#N)Cc1ccccc1>>C=C=O.N#CC(N)Cc1ccccc1  76.9
C=C1CC(C)CP1C(C)=O>>C=C=O.CC1=PCC(C)C1  54.7
CC(=O)OCC(F)C#N>>C=C=O.N#CC(F)CO  76.9
CC(=O)C(C#N)CS(C)(=O)=O>>C=C=O.CS(=O)(=O)CC=C=N  73.3
CC1=CCN(C=C=O)N1>>C=C=O.Cc1ccn[nH]1  44.3